Calculated reaction energies (electronic energies, gas phase; relative to separate molecules; products apart, ions in contact; closed-shell steps only; machine-learned potential)

reactant: C/[CH:1]=[N:2]/Cl.C[N:3]1[O:4][C:5]1(N)F
product: C[CH:1]1[N:2](Cl)[N:3]1C.N[C:5](F)=[O:4]
bonds: broken N3–O4, N3–C5; formed C1–N3, N2–N3
reaction energy: -32.2 ± 0.7 kcal/mol

reactant: C/[CH:1]=[N:2]/Cl.CN1OC1(F)[NH2:3]
product: CN1O[C@@]1(F)[NH:3][C@@H:1](C)[NH:2]Cl
bonds: broken N3–H4; formed C1–N3, N2–H4
reaction energy: -9.5 ± 0.7 kcal/mol

reactant: C=[C:1]=NC#[C:2]C.COC[C:3]#[N:4]
product: C=[C:1]1N=C=[C:2](C)[C:3](COC)=[N:4]1
bonds: formed C1–N4, C2–C3
reaction energy: -19.8 ± 0.8 kcal/mol

reactant: C=[C:1]=NC#[C:2]C.COC[C:3]#[N:4]
product: C=[C:1]1N=C=[C:2](C)[N:4]=[C:3]1COC
bonds: formed C1–C3, C2–N4
reaction energy: -16.8 ± 2.1 kcal/mol

reactant: C=C=N[C:1]#C[CH3:2].COC[C:3]#[N:4]
product: C=C=N[C:1](=C=[CH2:2])[C:3](COC)=[NH:4]
bonds: broken C2–H5; formed C1–C3, H5–N4
reaction energy: -13.9 ± 0.8 kcal/mol

reactant: CC#C[N:2]=C=[CH2:1].COC[C:3]#[N:4]
product: CC#C[N:2](C#[CH:1])[C:3](COC)=[NH:4]
bonds: broken C1–H5; formed N2–C3, H5–N4
reaction energy: 4.2 ± 0.8 kcal/mol

reactant: B/C(CC)=[CH:1]/[CH:2](C)[NH2:3]
product: BC(CC)=[CH2:1].C[CH:2]=[NH:3]
bonds: broken C1–C2, N3–H4; formed C1–H4
reaction energy: 19.9 ± 0.6 kcal/mol

reactant: CCC[C@H](C)[C@@H:1]([OH:2])[CH2:3]S
product: CCCC(C)/[CH:1]=[CH:3]/S.[OH2:2]
bonds: broken C1–O2, C3–H4; formed O2–H4
reaction energy: 12.2 ± 0.6 kcal/mol

reactant: CCC[C@H](C)[C@@H:1]([OH:2])[CH2:3][SH:4]
product: CCCC(C)[CH:1]=[O:2].[CH2-:3][SH2+:4]
bonds: broken C1–C3, O2–H5; formed S4–H5
reaction energy: 78.7 ± 0.6 kcal/mol

reactant: CCC[C@H](C)[C@@H:1]([OH:2])[CH2:3]S
product: CCCC(C)/[CH:1]=[CH:3]\S.[OH2:2]
bonds: broken C1–O2, C3–H4; formed O2–H4
reaction energy: 11.7 ± 0.6 kcal/mol

reactant: CCC[C@H](C)[C@@H:1](O)[CH2:2][SH:3]
product: CCCC(C)[CH2:1]O.[CH2:2]=[S:3]
bonds: broken C1–C2, S3–H4; formed C1–H4
reaction energy: 30.0 ± 0.6 kcal/mol

reactant: CCC[C@H:1](C)[C@H:2](CS)[OH:3]
product: CCC[CH2:1]C.SC[CH:2]=[O:3]
bonds: broken C1–C2, O3–H4; formed C1–H4
reaction energy: 15.1 ± 0.6 kcal/mol

reactant: C[C@H]([C@@H](O)CS)[CH2:3][CH2:2][CH3:1]
product: CC(C(O)CS)[CH3:3].[CH2:1]=[CH2:2]
bonds: broken C1–H4, C2–C3; formed C3–H4
reaction energy: 24.9 ± 0.6 kcal/mol

reactant: CC1CC[C:2](=[CH2:1])C/[C:3]1=C\[CH3:4]
product: C[C@@H]1CC[C@@:2]2([CH3:1])C[C@@:3]12C=[CH2:4]
bonds: broken C4–H5; formed C1–H5, C2–C3
reaction energy: 8.8 ± 0.4 kcal/mol

reactant: C=C1CCC(C)/C(=[CH:1]/C)[CH2:2]1
product: C=C1CCC(C)C([CH2:1]C)=[CH:2]1
bonds: broken C2–H3; formed C1–H3
reaction energy: -4.9 ± 0.4 kcal/mol

reactant: CC(=O)[NH2+:3][CH:2]1C[O:1]1
product: CC(=O)/[NH+:3]=[CH:2]\C[OH:1]
bonds: broken O1–C2, N3–H4; formed O1–H4
reaction energy: -21.1 ± 0.5 kcal/mol

reactant: CC([NH2+:2][CH:1]1CO1)=[O:3]
product: CC(=[NH2+:2])[O:3][CH:1]1CO1
bonds: broken C1–N2; formed C1–O3
reaction energy: -15.2 ± 0.5 kcal/mol

reactant: CC([NH2+:1]C1CO1)=[O:2]
product: C/C(=[NH+:1]/C1CO1)[OH:2]
bonds: broken N1–H3; formed H3–O2
reaction energy: -19.0 ± 0.5 kcal/mol

reactant: CC([NH2+:1]C1CO1)=[O:2]
product: C/C(=[NH+:1]\C1CO1)[OH:2]
bonds: broken N1–H3; formed H3–O2
reaction energy: -11.7 ± 0.5 kcal/mol

reactant: O=[C:5]([NH2+:3][CH:2]1O[CH2:1]1)[CH3:4]
product: O([CH3:1])[CH:2]=[NH2+:3].O=[C:5]=[CH2:4]
bonds: broken C1–C2, N3–C5, C4–H6; formed C1–H6
reaction energy: -12.9 ± 0.5 kcal/mol

reactant: C[C@@H]1CN[C@H:1]2[C:2](=O)[C@@:3]12F
product: CC1CN[CH:1]=[C:3]1F.[O+]#[C-:2]
bonds: broken C1–C2, C2–C3
reaction energy: -24.4 ± 0.6 kcal/mol

reactant: C[C@H]1C[NH:1][C@H]2[C@]1(F)[C:2]2=[O:3]
product: C[C@H]1C[N:1]2[C@H]3[C@]1(F)[C@:2]32[OH:3]
bonds: broken N1–H4; formed N1–C2, O3–H4
reaction energy: 18.2 ± 0.6 kcal/mol

reactant: C[C@H]1CN[C@@H:1]2C(=O)[C@:2]12[F:3]
product: CC1CN[C:1]2=[C:2]1C2=O.[FH:3]
bonds: broken C1–H4, C2–F3; formed F3–H4
reaction energy: 20.3 ± 0.6 kcal/mol

reactant: CC[C@@:1]1([OH:2])[C@@](C)(CN)CC[S:3]1
product: CC[C:1](C(C)(CN)CC[SH:3])=[O:2]
bonds: broken C1–S3, O2–H4; formed S3–H4
reaction energy: 6.1 ± 0.8 kcal/mol

reactant: CC[C@:1]1([OH:2])SCC[C@:3]1(C)CN
product: CC[C:1](SCC[CH:3](C)CN)=[O:2]
bonds: broken C1–C3, O2–H4; formed C3–H4
reaction energy: -0.2 ± 0.8 kcal/mol